Calculated reactions (gas phase, electronic energies; relative to separate molecules; closed-shell steps only)

reaction, barrier (kcal/mol)
Sc1ccc(C2CCC2)o1 -> O/C(=C\C=C=S)C1CCC1 | 56.2 ± 0.7
Sc1ccc(C2CCC2)o1 -> O=C(S)C=C=CC1CCC1 | 82.7 ± 0.7
C=P(C)(C)C.CC(=O)OCCF -> C=C(OCCF)OP(C)(C)(C)C | 14.4 ± 0.8
C=P(C)(C)C.CC(=O)OCCF -> C=P(C)(C)CC(C)(O)OCCF | 77.7 ± 0.8
C=P(C)(C)C.CC(=O)OCCF -> C=C(OCCF)OC[PH](C)(C)C | 89.5 ± 0.9
C/C=C(\C)C(C)N(C)N -> C/C=C(\C)CC.CN=N | 50.2 ± 0.7
CC(=O)OCP(C)C.O=[O+][O-] -> CC(=O)OCP1(C)(C)OOO1 | -3.0 ± 0.8
COC(=O)CCC(=O)O.NO -> COC(=O)CCC(O)(O)NO | 32.4 ± 0.8
COC(=O)CCC(=O)O.NO -> CO.O=C(O)CCC(=O)NO | 46.4 ± 0.8
COC(=O)CCC(=O)O.NO -> CCC(=O)O.COC(=O)ON | 80.9 ± 0.8
NCOC(=O)CP(=O)(O)O -> C=N.O=C(O)CP(=O)(O)O | 24.9 ± 0.7
NCOC(=O)CP(=O)(O)O -> NCOC(=O)CP(=O)([O-])[OH2+] | 47.9 ± 0.7
NCOC(=O)CP(=O)(O)O -> NCO/C(O)=C/P(=O)(O)O | 55.7 ± 0.7
NCOC(=O)CP(=O)(O)O -> CC(=O)OCN.O=P(=O)O | 74.9 ± 0.7
[N-]=[N+]=NCC(=O)OCCl -> N#N.N=CC(=O)OCCl | 42.0 ± 2.1
[N-]=[N+]=NCC(=O)OCCl -> N=N/N=C/C(=O)OCCl | 62.2 ± 0.6
[N-]=[N+]=NCC(=O)OCCl -> N=N/N=C\C(=O)OCCl | 64.8 ± 0.6
[N-]=[N+]=NCC(=O)OCCl -> C=N/N=N\C(=O)OCCl | 65.2 ± 0.6
C#CCCC(=O)OC.FB(F)F -> C#CCCC(=O)F.COB(F)F | 26.9 ± 0.8
C#CCCC(=O)OC.FB(F)F -> C#CCCC(=O)OB(F)F.CF | 55.9 ± 0.9
C#CCCC(=O)OC.FB(F)F -> C/[O+]=C1\C=C(O[B-](F)(F)F)CC1 | 89.9 ± 0.8
COC(=O)c1ccc(P(C)(C)=O)o1 -> C=P(C)(O)c1ccc(C(=O)OC)o1 | 58.6 ± 0.9
COc1ccc(C(C)(C)C)o1 -> COC(=O)C=C=CC(C)(C)C | 77.8 ± 0.4
COc1ccc(C(C)(C)C)o1 -> COC#CCC(=O)C(C)(C)C | 86.6 ± 0.4
CC(C)c1ccc(Br)o1 -> CC(C)=C=C/C=C(\O)Br | 71.0 ± 0.6
CC(C)c1ccc(Br)o1 -> CC(C)C=C=CC(=O)Br | 77.0 ± 0.6
CC(C)c1ccc(Br)o1 -> CC(C)C(=O)C=C=CBr | 89.3 ± 0.6
CC(C)c1ccc(Br)o1 -> CC(C)=C=CCC(=O)Br | 92.7 ± 0.6
CC(C)c1ccc(Br)o1 -> CCCc1ccc(Br)o1 | 139.0 ± 0.6
CNNC(C)CC(C)(C)NN -> CNNC(C)C=C(C)C.NN | 76.9 ± 0.8
CNNC(C)CC(C)(C)NN -> C.CN/N=C\CC(C)(C)NN | 103.2 ± 0.8